Calculated reactions and barriers (gas phase, no zero-point energy; reactants and products apart)

reactant: COC(C)(P)[OH:1].ON1CN[C:3]1=[O:2]
product: CO[C@@](C)(P)[O:1][C@:3]1([OH:2])NCN1O
bonds: broken O1–H4; formed O1–C3, H4–O2
reaction energy: +10 ± 4 kJ/mol
barrier: 162 ± 4 kJ/mol

reactant: COC(C)(O)[PH2:1].ON1CN[C:3]1=[O:2]
product: CO[C@](C)(O)[PH:1][C@:3]1([OH:2])NCN1O
bonds: broken P1–H4; formed P1–C3, H4–O2
reaction energy: -17 ± 4 kJ/mol
barrier: 242 ± 4 kJ/mol

reactant: COC(C)(O)[PH2:1].O=[C:2]1N(O)C[NH:3]1
product: COC(C)(O)[PH:1][NH:3]CN(O)[CH:2]=O
bonds: broken P1–H4, C2–N3; formed P1–N3, H4–C2
reaction energy: -123 ± 4 kJ/mol
barrier: 263 ± 4 kJ/mol

reactant: C[B-]12COC(N)[O:1][CH:2]1[NH:3][NH2+]2
product: C[B-]1(COC(N)[OH:1])[NH2+][N:3]=[CH:2]1
bonds: broken O1–C2, N3–H4; formed O1–H4
reaction energy: +9 ± 3 kJ/mol
barrier: 204 ± 3 kJ/mol

reactant: C[B-]12C[O:1][CH:2]([NH2:3])OC1N[NH2+]2
product: C[B-]1(C[OH:1])[NH2+]NC1O[CH:2]=[NH:3]
bonds: broken O1–C2, N3–H4; formed O1–H4
reaction energy: +35 ± 3 kJ/mol
barrier: 213 ± 3 kJ/mol

reactant: C[B-]12CO[CH:1]([NH2:2])[O:3]C1N[NH2+]2
product: C[B-]1(CO[CH:1]=[NH:2])[NH2+]NC1[OH:3]
bonds: broken C1–O3, N2–H4; formed O3–H4
reaction energy: +28 ± 3 kJ/mol
barrier: 225 ± 3 kJ/mol

reactant: C/C(=C/C(C)[NH:2][OH:3])[NH2:1]
product: C/C(=C/C(C)[NH2+:2][O-:3])[NH2:1]
bonds: broken N1–H4, O3–H5; formed N1–H5, N2–H4
reaction energy: +58 ± 2 kJ/mol
barrier: 122 ± 2 kJ/mol

reactant: C/C([NH2:1])=[CH:2]/C(C)[NH:3][OH:4]
product: CC(=[NH:1])[CH2:2]C(C)[NH2+:3][O-:4]
bonds: broken N1–H5, O4–H6; formed C2–H6, N3–H5
reaction energy: +53 ± 2 kJ/mol
barrier: 167 ± 2 kJ/mol

reactant: C/C(N)=C/[CH:1](C)[NH:2][OH:3]
product: C/C(N)=C/[C:1](C)=[NH:2].[OH2:3]
bonds: broken C1–H4, N2–O3; formed O3–H4
reaction energy: -153 ± 2 kJ/mol
barrier: 249 ± 2 kJ/mol

reactant: C/C(N)=C/[CH:1]([CH3:2])[NH:3][OH:4]
product: C/C(N)=C/[CH:1]([NH:3][CH3:2])[OH:4]
bonds: broken C1–C2, N3–O4; formed C1–O4, C2–N3
reaction energy: -118 ± 2 kJ/mol
barrier: 313 ± 2 kJ/mol

reactant: C1SC(N=[O:3])=[CH:4]1.CC(O)[N:2]=[CH2:1]
product: C[C@H](O)[N:2]1[CH2:1][C@H:4]2CSC2=N[O:3]1
bonds: formed C1–C4, N2–O3
reaction energy: -73 ± 9 kJ/mol
barrier: 98 ± 9 kJ/mol

reactant: C1SC(N=[O:2])=[CH:3]1.CC(O)N=[CH2:1]
product: CC(O)/N=[CH:1]\[O:2]/N=C1/SC[CH2:3]1
bonds: broken C1–H4; formed C1–O2, H4–C3
reaction energy: -181 ± 9 kJ/mol
barrier: 144 ± 9 kJ/mol

reactant: CC(O)[N:2]=[CH2:1].O=N[C:3]1=C[CH2:4]S1
product: C[C@H](O)[N:2]([CH3:1])[C@@:3]1(N=O)C=[CH:4]S1
bonds: broken C4–H5; formed C1–H5, N2–C3
reaction energy: -60 ± 9 kJ/mol
barrier: 211 ± 9 kJ/mol